Isomers by computed energy, kcal/mol (electronic energies, gas phase; best shapes found; machine-learned potential, ±0.7 kcal/mol)

N#CC1=CC(=O)CNC1N < N#CC1=C[C@]2(O)CN2[C@H]1N < N#CC=C=C(O)CNC=N < N#CC#CC(O)C/N=C/N < N#CC1=C=C(O)CNC1N
0.0, 21.7, 33.8, 34.0, 45.5

---

C=C1CS[C@H](F)[C@H]1C(C)=O < C[C@H]1OCC2=C1[C@@H](F)SC2 < C=CC1=C(CO)CSC1F < C=C1CO[C@H](C)[C@H]1C(F)=S < C=C1CO[C@H](C)[C@@]12S[C@@H]2F
0.0, 5.1, 11.8, 14.8, 22.4

---

Sc1cccnc1 < S=C1C=CCN=C1 < S=C1C=CC=NC1
0.0, 21.8, 23.7

---

C=Cc1cccnc1 < C=Cc1cc[c-][nH+]c1 < C1=CC2CC=C2C=N1
0.0, 43.6, 45.7

---

[N-]=[N+]=Cc1ncccc1C(=O)O < O=C(O)C12C=CC=NC1=CN=N2 < O=C(O)[C@]12C3=NC=C[C@H]1N=N[C@@H]32
0.0, 30.8, 66.8

---

C=C(CC)c1ncccc1CCl < C=CC(C)c1ncccc1CCl < C=CCCc1ncccc1CCl < ClCc1cccnc1C1CCC1 < CCC/C=c1\nccc\c1=C\Cl < ClCC1=CCC=N[C@@]12[C@H]1CC[C@H]12
0.0, 0.7, 1.8, 4.5, 23.1, 50.5